Computed reactant, transition state and product (electronic energies, gas phase; ±0.8 kcal/mol)

CCC(C)/C(=C\Cl)SC(=O)O → CCC(C)/C(S)=C\Cl.O=C=O (loss of carbon dioxide)

22
reactant, positions in Å
C 0.162 -1.701 1.380
C 1.011 -0.516 0.944
C 0.219 0.791 0.837
C 1.152 1.990 0.679
C -0.785 0.737 -0.283
C -2.113 0.678 -0.162
Cl -2.925 0.600 1.353
S -0.177 0.784 -1.949
C -0.328 -0.936 -2.427
O -0.884 -1.790 -1.812
O 0.251 -1.174 -3.621
H -0.651 -1.880 0.679
H 0.762 -2.608 1.433
H -0.266 -1.523 2.367
H 1.489 -0.721 -0.018
H 1.820 -0.354 1.661
H -0.352 0.918 1.758
H 1.796 2.074 1.554
H 1.791 1.875 -0.197
H 0.593 2.919 0.576
H -2.777 0.656 -1.011
H 0.708 -0.385 -3.932

22
transition state, 37.7 kcal/mol above the reactant
C 0.187 -1.733 1.036
C 1.078 -0.552 0.681
C 0.353 0.796 0.719
C 1.311 1.944 0.413
C -0.845 0.824 -0.191
C -2.125 0.843 0.195
Cl -2.624 0.810 1.845
S -0.609 0.860 -1.953
C -0.695 -1.251 -2.412
O -1.694 -1.857 -2.369
O 0.540 -1.337 -2.624
H -0.642 -1.839 0.336
H 0.751 -2.664 1.022
H -0.241 -1.610 2.031
H 1.526 -0.702 -0.305
H 1.911 -0.493 1.384
H -0.038 0.933 1.729
H 2.129 1.944 1.133
H 1.742 1.841 -0.583
H 0.805 2.907 0.467
H -2.949 0.876 -0.502
H 0.625 -0.107 -2.242

22
product, -11.6 kcal/mol relative to the reactant
C 0.420 -1.636 1.031
C 1.184 -0.407 0.561
C 0.369 0.889 0.670
C 1.259 2.118 0.513
C -0.777 0.882 -0.309
C -2.060 0.666 0.003
Cl -2.632 0.445 1.616
S -0.485 1.257 -2.017
C -1.078 -2.141 -2.206
O -2.217 -2.087 -1.996
O 0.062 -2.208 -2.414
H -0.530 -1.739 0.506
H 0.998 -2.544 0.866
H 0.194 -1.566 2.094
H 1.519 -0.543 -0.471
H 2.090 -0.288 1.159
H -0.075 0.912 1.667
H 1.972 2.158 1.336
H 1.821 2.083 -0.420
H 0.674 3.035 0.517
H -2.842 0.622 -0.738
H 0.628 0.525 -2.156

Changing bonds at start, saddle and product (Å; atoms numbered as listed): S8–C9 1.79, 2.16, 3.45; O11–H22 0.96, 1.29, 2.80; S8–H22 2.47, 1.59, 1.34